Lowest calculated barriers found (electronic energies, gas phase; relative to the pair in contact; products in contact; from a machine-learned potential, ±0.8 kcal/mol)

reactant: CS(=O)(=O)OCc1ccco1.[C-]#N
product: C#N.C=S(=O)([O-])OCc1ccco1
barrier: 12.0 kcal/mol
reaction energy: +8.1 kcal/mol

reactant: CS(=O)(=O)OCc1ccco1.[C-]#N
product: CC#N.O=S([O-])OCc1ccco1
barrier: 22.9 kcal/mol
reaction energy: -33.1 kcal/mol

reactant: CS(=O)(=O)OCc1ccco1.[C-]#N
product: CS(=O)(=O)OCC#N.[c-]1ccco1
barrier: 65.0 kcal/mol
reaction energy: +32.5 kcal/mol

reactant: COS(C)(=O)=O.[C-]#N
product: C#N.C=S(=O)([O-])OC
barrier: 11.7 kcal/mol
reaction energy: +8.3 kcal/mol

reactant: COS(C)(=O)=O.[C-]#N
product: CC#N.COS(=O)[O-]
barrier: 24.2 kcal/mol
reaction energy: -27.7 kcal/mol

reactant: COS(C)(=O)=O.[C-]#N
product: COS(C)(=O)([O-])C#N
barrier: 37.4 kcal/mol
reaction energy: +30.8 kcal/mol

reactant: COS(C)(=O)=O.[C-]#N
product: COC#N.CS(=O)[O-]
barrier: 55.4 kcal/mol
reaction energy: +1.3 kcal/mol

reactant: COS(C)(=O)=O.[C-]#N
product: COS(C)=O.N#C[O-]
barrier: 64.3 kcal/mol
reaction energy: -16.3 kcal/mol

reactant: CS(=O)(=O)OCCO.[CH2-]C#N
product: C=S(=O)([O-])OCCO.CC#N
barrier: 4.9 kcal/mol
reaction energy: -14.4 kcal/mol

reactant: CS(=O)(=O)OCCO.[CH2-]C#N
product: C=CO.CC#N.CS(=O)(=O)[O-]
barrier: 18.7 kcal/mol
reaction energy: -46.4 kcal/mol

reactant: COS(C)(=O)=O.[CH2-]C#N
product: C=S(=O)([O-])OC.CC#N
barrier: 5.9 kcal/mol
reaction energy: -11.6 kcal/mol

reactant: COS(C)(=O)=O.[CH2-]C#N
product: CCC#N.COS(=O)[O-]
barrier: 20.4 kcal/mol
reaction energy: -43.5 kcal/mol

reactant: COS(C)(=O)=O.[CH2-]C#N
product: COS(C)(=O)([O-])CC#N
barrier: 28.0 kcal/mol
reaction energy: +8.2 kcal/mol

reactant: C[Si](C)(C)COS(C)(=O)=O.[CH2-]C#N
product: C=S(=O)([O-])OC[Si](C)(C)C.CC#N
barrier: 5.7 kcal/mol
reaction energy: -12.7 kcal/mol

reactant: C[Si](C)(C)COS(C)(=O)=O.[CH2-]C#N
product: CCC#N.C[Si](C)(C)COS(=O)[O-]
barrier: 19.9 kcal/mol
reaction energy: -46.2 kcal/mol

reactant: CS(=O)(=O)OCCCl.O=P([O-])(O)O
product: CS(=O)(=O)OCCOP(=O)(O)O.[Cl-]
barrier: 23.9 kcal/mol
reaction energy: +0.7 kcal/mol

reactant: CS(=O)(=O)OCCCl.O=P([O-])(O)O
product: COP(=O)(O)O.O=S([O-])OCCCl
barrier: 43.2 kcal/mol
reaction energy: +1.7 kcal/mol